[1,2] shift of a group: 11 computed examples (gas phase, electronic energies; closed-shell steps only)

reaction energy, barrier in kcal/mol
FC1BCCO1>>F[BH-]1C=[O+]CC1  -13.4 ± 0.4  2.8 ± 0.4
Nc1ccc(/C=C\C([O-])O)cc1>>Nc1ccc([CH-]C(O)C=O)cc1  9.7 ± 0.8  19.6 ± 0.8
CC1=CC[C@@H](P)[C@@]1(N)N=S>>CC1=CCC(P)C(N)=[N+]1[S-]  -27.7 ± 2.1  23.4 ± 2.1
B[C@@H]1O[C@H]1C>>CC1[BH2-]C=[O+]1  7.6 ± 0.3  25.9 ± 0.4
C=C([O-])[Si](C)(C)C>>C[Si](C)(C)C[C-]=O  25.7 ± 0.5  35.5 ± 0.5
CC/N=C(\C)C(S)Br>>CC/N=C(\C)[CH-][SH+]Br  21.9 ± 0.6  37.0 ± 2.1
C=C1CC(OP)ONS1>>C=C1CC(OP)OS1=N  -11.1 ± 0.6  41.9 ± 2.1
OBC1CCP(CF)O1>>C=P1(F)CCC(BO)O1  -14.6 ± 0.6  58.4 ± 0.7
OCSCF>>[CH2-][S+](F)CO  31.8 ± 0.3  66.7 ± 0.4
[BH3-][S+](C)C(=O)C[N+](=O)[O-]>>[BH3-][S+](C)C(=O)CON=O  -0.9 ± 0.6  68.1 ± 0.6
C=CC(C)C#CN(C)C>>C=C/C=C(/C)[C]N(C)C  4.9 ± 0.6  74.5 ± 0.7